Calculated reactions, lowest barriers found (gas phase, no zero-point energy; products apart; closed-shell steps only; from a machine-learned potential)

reactant: C=C(SC)[C@H](Cl)CN[C@H](C)O
product: C=C(SC)C(Cl)CN.CC=O
reaction energy: 55 ± 3 kJ/mol
barrier: 183 ± 3 kJ/mol

reactant: C=C(SC)[C@H](Cl)CN[C@H](C)O
product: C=C(SC)C(Cl)C/N=C/C.O
reaction energy: 33 ± 3 kJ/mol
barrier: 242 ± 3 kJ/mol

reactant: C=C(SC)[C@H](Cl)CN[C@H](C)O
product: C=C(CCl)SC.C=NC(C)O
reaction energy: 87 ± 3 kJ/mol
barrier: 431 ± 3 kJ/mol

reactant: C/[O+]=C/C1CO1
product: C=[O+]/C=C/OC
reaction energy: 14 ± 1 kJ/mol
barrier: 97 ± 1 kJ/mol

reactant: C/[O+]=C/C1CO1
product: C=C/[O+]=C\OC
reaction energy: -97 ± 1 kJ/mol
barrier: 182 ± 1 kJ/mol

reactant: C/[O+]=C/C1CO1
product: CO[C]C1C[OH+]1
reaction energy: 192 ± 1 kJ/mol
barrier: 219 ± 1 kJ/mol

reactant: C/[O+]=C/C1CO1
product: COCC1C=[O+]1
reaction energy: 90 ± 1 kJ/mol
barrier: 231 ± 1 kJ/mol

reactant: CN(N)[C@H]1C(=N)S[C@@H]1CBr
product: CN(N)/C=C/CBr.N=C=S
reaction energy: 48 ± 3 kJ/mol
barrier: 246 ± 3 kJ/mol

reactant: CN(N)[C@H]1C(=N)S[C@@H]1CBr
product: Br.C=C1SC(=N)C1N(C)N
reaction energy: 102 ± 3 kJ/mol
barrier: 274 ± 3 kJ/mol

reactant: CN(N)[C@H]1C(=N)S[C@@H]1CBr
product: CN(N)/C=C(/N)S/C=C/Br
reaction energy: 90 ± 3 kJ/mol
barrier: 289 ± 3 kJ/mol